Addition: 6 computed examples (gas phase, electronic energies; relative to separate molecules; closed-shell steps only)

barrier, reaction energy in kcal/mol
C/C(N)=C/Cl.CC(C)=CCF | CC(=N)C(Cl)C(C)(C)CCF | 33.4 ± 0.8 | -21.2 ± 0.8
CC1C=C1CN.NC1=NS1 | C[C@H]1C[C@@]1(CN)N1SC1=N | 33.7 ± 0.7 | -43.1 ± 0.7
C/C=N/OC.CC1C=C(F)N1 | C=CN(OC)[C@@H]1[C@@H](C)N[C@H]1F | 49.5 ± 0.8 | -17.0 ± 0.8
CC(C)=CSN.SN=C1CNC1 | CC(C)C(SN)N1CC(=NS)C1 | 53.3 ± 0.8 | -19.9 ± 0.8
C=CC(O)PO.COC(C)=S | C=C[C@H](OS[C@H](C)OC)PO | 71.4 ± 0.8 | +12.7 ± 0.8
C#CCC(=N)O.O=NCCCO | C=C(CC(=N)O)C(CO)CN=O | 78.8 ± 2.2 | -36.7 ± 0.8